Computed reactions and their energies (electronic energies, gas phase; reactants and products apart)

CN1[C@H](O)[C@H]1F
- CNC(F)C=O: ΔE -21.2 ± 0.4 kcal/mol
- C/N=C\C(O)F: ΔE -16.3 ± 0.4 kcal/mol
- C/[N+](=C/O)[CH-]F: ΔE 26.8 ± 0.4 kcal/mol
- C/N=C/[C]O.F: ΔE 39.5 ± 0.4 kcal/mol
- C/N=C/C(O)F: ΔE -23.4 ± 0.4 kcal/mol
- CN1C(=O)C1F.[H][H]: ΔE 26.8 ± 0.4 kcal/mol

O=NCC#CP.S[C@H](Br)[C@@H]1CO1
- C=C=CP.O=NS[C@H](Br)[C@@H]1CO1: ΔE -3.4 ± 0.8 kcal/mol
- ON(CC#CP)S[C@H](Br)[C@@H]1CO1: ΔE -17.3 ± 0.8 kcal/mol
- O=NC[C@@H](C#[PH2])S[C@H](Br)[C@@H]1CO1: ΔE 23.0 ± 0.8 kcal/mol
- O=NC/C(P)=C\S[C@H](Br)[C@@H]1CO1: ΔE -34.0 ± 0.8 kcal/mol

C#CN1COC1
- C#CN=C.C=O: ΔE 2.6 ± 0.4 kcal/mol
- C=[C-][N+]1=COC1: ΔE 29.4 ± 0.4 kcal/mol

C[C@H]1C(=N)C[C@H]1C(O)O
- C[C@H]1C(=N)C[C@H]1C=O.O: ΔE 10.5 ± 0.6 kcal/mol
- C/C=C\C(O)O.C=C=N: ΔE 30.9 ± 0.6 kcal/mol
- CC1C(=N)C/C1=C\O.O: ΔE 19.6 ± 0.6 kcal/mol
- C[C@@H]1[C@@H](C)C(=N)O[C@H]1O: ΔE -26.0 ± 0.6 kcal/mol
- CCC(CC#N)C(O)O: ΔE -21.7 ± 0.6 kcal/mol